Lowest calculated barriers found (gas phase, no zero-point energy; products apart; ±0.5 kcal/mol)

# NC1(N)CSC1O
1. NC(N)(C=O)CS; barrier 45.0 kcal/mol, ΔE = -1.6 kcal/mol
2. N.N=C1CSC1O; barrier 54.3 kcal/mol, ΔE = 16.7 kcal/mol
3. C=C(N)N.OC=S; barrier 62.6 kcal/mol, ΔE = 12.1 kcal/mol
4. O.[CH]SCC(=N)N; barrier 68.1 kcal/mol, ΔE = 55.7 kcal/mol